Loss of isocyanic acid: 5 computed examples (gas phase, electronic energies; products apart; closed-shell steps only; ±0.6 kcal/mol)

barrier, reaction energy in kcal/mol
- CP(C)C(C)(C)OC#N → C=C(C)P(C)C.N=C=O: 27, -5
- C=CN(C(=C)CN)C(=N)O → C=C/N=C(/C)CN.N=C=O: 30, 1
- CO/C(=C\O)OC#N → COC#CO.N=C=O: 51, 23
- NC(=O)SC1CCC1 → N=C=O.SC1CCC1: 52, 19
- C=CC1C(Cl)=C1C(=C)C(N)=O → C=CC1=C(Cl)C1C=C.N=C=O: 84, 19